Isomers, calculated energies in eV (electronic energies, gas phase; best shapes found; ±0.03 eV)

isomer,energy
CNC1CSC=C1C,0.00
CN/C(C)=C(\C)C=S,0.13
C[C@H]1N(C)[C@]1(C)C=S,1.08